Loss of methylamine: 8 computed examples (gas phase, electronic energies; products apart; closed-shell steps only; machine-learned potential)

barrier, reaction energy in kcal/mol
CN[C@@](C)(O)C[C@H]1O[C@@H]1C → CC(=O)C[C@H]1O[C@@H]1C.CN: 40.0 ± 0.7, +11.6 ± 0.7
NCC(=O)S → CN.O=C=S: 75.2 ± 2.1, -4.7 ± 0.3
CCC(C)CN → C/C=C/C.CN: 84.0 ± 2.0, +23.0 ± 0.4
C/N=C/[C@@H](C)[C@@](C)(N)NC → C/N=C/C(C)C(C)=N.CN: 51.5 ± 0.7, +13.2 ± 0.7
CN[C@@H](N)[C@H](P)Cl → CN.N=CC(P)Cl: 56.1 ± 0.5, +19.9 ± 0.5
C=CC(N)(N)OC → C=CC(N)=O.CN: 71.5 ± 0.5, -7.7 ± 0.5
CC[C@@H](P)O[C@](C)(S)CN → CCC(P)OC(C)=S.CN: 91.6 ± 0.7, +7.4 ± 0.7
CCOCC(C)CN → C=CCOCC.CN: 85.8 ± 2.1, +27.6 ± 0.6